Lowest calculated barriers found (electronic energies, gas phase; products apart; closed-shell steps only; ±3 kJ/mol)

CN[C@@](C[C@@H](O)[SiH3])(NO)OC

| product | barrier (kJ/mol) | reaction energy (kJ/mol) | kind |
|---|---|---|---|
| CNC(CC[SiH2]O)(NO)OC | 268 | -188 |  |
| C.CN[C@]1(NO)C[C@@H](O)[SiH2]O1 | 334 | -135 | loss of methane |
| CNC(CC=[SiH2])(NO)OC.O | 341 | +137 | loss of water |